Calculated relative energies of isomers, kcal/mol (electronic energies, gas phase; best shapes found; machine-learned potential, ±0.7 kcal/mol)

isomer,energy
C=CC1=C(SC)C(N)SC1,0.0
C=CC(C=C=N)(CS)SC,31.1
CS[C@@]1(CS)C(=C=N)[C@@H]1C,40.5
C=CC(C#CN)(CS)SC,41.3

isomer,energy
COC1(C)N=CCC1(C)C,0.0
C=C1OC(NC)CC1(C)C,0.2
C=C(OC)C(C)(C)CC=N,15.3
C=CNCC(OC)=C(C)C,26.7